Computed barriers and reaction energies (electronic energies, gas phase; products apart; from a machine-learned potential)

reactant: C[C@@]1(C=N)CCCC[C@@:1]1([F:2])[PH2:3]
product: CC1(C=N)CCCC[C:1]1=[PH:3].[FH:2]
bonds: broken C1-F2, P3-H4; formed F2-H4
barrier: 51.5 ± 0.8 kcal/mol
reaction energy: +10.0 ± 0.8 kcal/mol

reactant: C[C@@]1(C=N)CCC[CH2:1][C@:2]1(P)[F:3]
product: CC1(C=N)CCC[CH:1]=[C:2]1P.[FH:3]
bonds: broken C1-H4, C2-F3; formed F3-H4
barrier: 64.3 ± 0.8 kcal/mol
reaction energy: +11.1 ± 0.8 kcal/mol

reactant: C[C@@:1]1(C=N)CCCC[C@@:2]1(F)[PH2:3]
product: C[CH:1](C=N)CCCC[C:2](F)=[PH:3]
bonds: broken C1-C2, P3-H4; formed C1-H4
barrier: 85.8 ± 0.9 kcal/mol
reaction energy: +21.1 ± 0.8 kcal/mol

reactant: C[C@@:1]1([CH:2]=N)CCCC[C@@:3]1(F)P
product: C[C:1](CCCC[CH:3](F)P)=[C:2]=N
bonds: broken C1-C3, C2-H4; formed C3-H4
barrier: 90.3 ± 2.1 kcal/mol
reaction energy: +29.5 ± 0.8 kcal/mol

reactant: C[C@@:1]1([CH:2]=[NH:3])CCCC[C@@]1(F)P
product: C[C@H:1]1CCCC[C@@]1(F)P.[CH:2]#[N:3]
bonds: broken C1-C2, N3-H4; formed C1-H4
barrier: 99.5 ± 0.8 kcal/mol
reaction energy: +7.9 ± 0.8 kcal/mol